Easiest reactions found, calculated (gas phase, no zero-point energy; products apart, ions in contact; closed-shell steps only; from a machine-learned potential)

{
 "reactant": "CCCCC(Cl)Cl",
 "reactions_kj_mol": [
  {
   "product": "CCC/C=C\\Cl.Cl",
   "barrier": 245,
   "reaction_energy": 69,
   "error": 2,
   "type": "loss of hydrogen chloride"
  },
  {
   "product": "CCC/C=C/Cl.Cl",
   "barrier": 245,
   "reaction_energy": 71,
   "error": 2,
   "type": "loss of hydrogen chloride"
  },
  {
   "product": "CCCC(Cl)CCl",
   "barrier": 337,
   "reaction_energy": -14,
   "error": 2
  }
 ]
}

* * *

{
 "reactant": "C=C(C)C(C)C1=CCN1",
 "reactions_kj_mol": [
  {
   "product": "C=CC(=N)C(C)C(=C)C",
   "barrier": 134,
   "reaction_energy": -77,
   "error": 3,
   "type": "ring opening"
  },
  {
   "product": "C=C(C)[C-](C)C1=CC[NH2+]1",
   "barrier": 315,
   "reaction_energy": 177,
   "error": 3,
   "type": "[1,3] hydrogen shift"
  }
 ]
}

* * *

{
 "reactant": "C=CCC([O-])C(C)=O",
 "reactions_kj_mol": [
  {
   "product": "C=CCC(O)C(=C)[O-]",
   "barrier": 68,
   "reaction_energy": -36,
   "error": 1,
   "type": "[1,4] hydrogen shift"
  },
  {
   "product": "[CH-]=CCC(O)C(C)=O",
   "barrier": 90,
   "reaction_energy": 88,
   "error": 1,
   "type": "[1,5] hydrogen shift"
  },
  {
   "product": "CC(=O)C1C[CH-]CO1",
   "barrier": 96,
   "reaction_energy": 94,
   "error": 2,
   "type": "ring closure (ring of 5)"
  },
  {
   "product": "C=[C-]CC(O)C(C)=O",
   "barrier": 111,
   "reaction_energy": 96,
   "error": 1,
   "type": "[1,4] hydrogen shift"
  },
  {
   "product": "C=C([O-])C=O.C=CC",
   "barrier": 123,
   "reaction_energy": 10,
   "error": 1,
   "type": "loss of propene"
  },
  {
   "product": "C=C[CH-]C(O)C(C)=O",
   "barrier": 132,
   "reaction_energy": 34,
   "error": 2,
   "type": "[1,3] hydrogen shift"
  },
  {
   "product": "[CH2-]/C=C\\C(O)C(C)=O",
   "barrier": 151,
   "reaction_energy": 31,
   "error": 2,
   "type": "[1,3] hydrogen shift"
  },
  {
   "product": "C=CC/C(O)=C(/C)[O-]",
   "barrier": 188,
   "reaction_energy": 16,
   "error": 2,
   "type": "[1,2] hydrogen shift"
  }
 ]
}

* * *

{
 "reactant": "C=CC(=C)CC([O-])CN",
 "reactions_kj_mol": [
  {
   "product": "[CH-]=C(C=C)CC(O)CN",
   "barrier": 67,
   "reaction_energy": 65,
   "error": 3,
   "type": "[1,5] hydrogen shift"
  },
  {
   "product": "C=CC(=C)[CH-]C(O)CN",
   "barrier": 142,
   "reaction_energy": 33,
   "error": 3,
   "type": "[1,3] hydrogen shift"
  },
  {
   "product": "C=CC(=C)[O-].C=CCN",
   "barrier": 193,
   "reaction_energy": -17,
   "error": 3
  },
  {
   "product": "C=CC(=C)CC(O)[CH-]N",
   "barrier": 205,
   "reaction_energy": 139,
   "error": 3,
   "type": "[1,3] hydrogen shift"
  },
  {
   "product": "C=CC(=C)C[C-](O)CN",
   "barrier": 256,
   "reaction_energy": 139,
   "error": 3,
   "type": "[1,2] hydrogen shift"
  }
 ]
}